Reactions found by calculation (electronic energies, gas phase; products apart; machine-learned potential, ±3 kJ/mol)

CO/C(C)=N/[C@H:1]([F:2])[C@H:3](C)Cl → CO/C(C)=N/[CH:1]=[C:3](\C)Cl.[FH:2] (loss of hydrogen fluoride): broken C1–F2, C3–H4; formed F2–H4; activation energy 221 kJ/mol, ΔE = 53 kJ/mol

C/C([O:2][CH3:1])=[N:3]\[C@H](F)[C@H](C)Cl → CC(=[O:2])[N:3]([C@H](F)[C@H](C)Cl)[CH3:1] ([1,3] shift of a group): broken C1–O2; formed C1–N3; activation energy 232 kJ/mol, ΔE = -59 kJ/mol

CO/C(C)=N/[C@H:1](F)[C@H:2](C)[Cl:3] → CO/C(C)=N/[C:1](F)=[CH:2]\C.[ClH:3] (loss of hydrogen chloride): broken C1–H4, C2–Cl3; formed Cl3–H4; activation energy 267 kJ/mol, ΔE = 72 kJ/mol

CO/[C:1](C)=N/[C@H:2](F)[C@@H:3](Cl)[CH3:4] → CO[CH:1](C)/N=[CH:2]/F.Cl[CH:3]=[CH2:4] (fragmentation): broken C2–C3, C4–H5; formed C1–H5; activation energy 297 kJ/mol, ΔE = 163 kJ/mol

CO/C(=N/[C@H:2](F)[C@H:3](C)Cl)[CH3:1] → COC(/N=[CH:2]/F)=[CH2:1].C[CH2:3]Cl (fragmentation): broken C1–H4, C2–C3; formed C3–H4; activation energy 352 kJ/mol, ΔE = 132 kJ/mol